Loss of acetaldehyde, calculated (gas phase, no zero-point energy; products apart; closed-shell steps only; machine-learned potential)

barrier, reaction energy in kJ/mol
COC#C[C@H](C)O[C@@H](C)O → CC=O.COC#CC(C)O: 194 ± 2, 60 ± 2
C#CNC(=O)N(C)OCC → C#CN/C(O)=N/C.CC=O: 221 ± 3, -38 ± 3
CC[C@](O)(C#N)[C@@H](C)O → CC=O.CCC(O)=C=N: 239 ± 3, 203 ± 3
CCNC(C)NOCC → CC=O.CCNC(C)N: 310 ± 3, -113 ± 3
CC(=O)C(S)CF → CC=O.FCC=S: 324 ± 9, 132 ± 2
CCC(=C=NC)C(C)O → CC=O.CCC=C=NC: 264 ± 3, 65 ± 3